Calculated reaction path (electronic energies, gas phase; ±0.6 kcal/mol)

CC(=O)NCC(O)B(O)O → C=CO.CC(=O)NB(O)O

Reactant (Å):
C -0.973 1.369 -0.676
C -0.931 0.973 0.811
O -2.172 0.783 -1.214
B 0.318 0.855 -1.449
O 0.361 -0.380 -2.004
O 1.390 1.690 -1.561
N 0.144 0.065 1.181
C 0.099 -1.262 0.905
C 1.289 -2.069 1.357
O -0.830 -1.760 0.290
H -1.049 2.459 -0.734
H -0.825 1.854 1.437
H -1.882 0.493 1.036
H -2.279 1.094 -2.114
H -0.406 -0.903 -1.738
H 2.121 1.268 -2.019
H 0.938 0.427 1.676
H 1.876 -1.571 2.126
H 0.937 -3.028 1.727
H 1.921 -2.251 0.489

Transition state (Å), 43.7 kcal/mol above it:
C -1.154 1.548 -0.668
C -0.917 1.158 0.673
O -2.294 0.984 -1.258
B 0.332 0.667 -1.063
O 0.065 -0.220 -2.121
O 1.434 1.543 -1.176
N 0.564 -0.046 0.368
C 0.246 -1.376 0.628
C 1.041 -2.052 1.712
O -0.645 -1.933 0.017
H -1.007 2.600 -0.891
H -0.379 1.822 1.334
H -1.572 0.428 1.130
H -1.980 0.499 -2.029
H -0.355 -1.023 -1.794
H 1.521 1.882 -2.068
H 1.411 0.273 0.824
H 1.089 -1.428 2.602
H 0.587 -3.007 1.949
H 2.060 -2.212 1.360

Product (Å), at -19.2 kcal/mol:
C -2.271 2.289 0.044
C -2.810 3.484 0.284
O -2.430 1.631 -1.133
B 0.556 0.000 -0.521
O -0.653 -0.494 -0.897
O 0.872 1.317 -0.592
N 1.574 -0.893 0.002
C 1.414 -2.248 0.133
C 2.581 -2.999 0.711
O 0.378 -2.811 -0.200
H -1.658 1.788 0.789
H -2.616 3.959 1.232
H -3.441 3.980 -0.436
H -2.024 0.756 -1.069
H -0.644 -1.462 -0.763
H 0.167 1.857 -0.956
H 2.448 -0.513 0.324
H 2.715 -2.725 1.758
H 2.391 -4.064 0.638
H 3.499 -2.748 0.180

Changing bonds at start, saddle and product (Å; atoms numbered as listed): C1-B4 1.59, 1.77, 3.68; C2-N7 1.45, 1.93, 6.20; B4-N7 2.75, 1.62, 1.45


O=[N+]([O-])C(O)CCO → O=CCCO.O=NO

Reactant (Å):
C -0.417 -0.794 -0.564
C 0.217 -0.750 0.809
O -1.621 -0.120 -0.566
N 0.514 -0.166 -1.613
O 1.648 -0.588 -1.666
O 0.017 0.656 -2.373
C 0.109 0.621 1.456
O 0.658 1.635 0.630
H -0.499 -1.819 -0.933
H -0.295 -1.485 1.433
H 1.257 -1.056 0.714
H -1.808 0.145 -1.475
H 0.682 0.621 2.382
H -0.928 0.842 1.700
H -0.036 1.958 0.054

Transition state (Å), 23.4 kcal/mol above it:
C -0.585 -0.890 -0.431
C 0.140 -0.796 0.887
O -1.576 -0.123 -0.694
N 0.610 -0.174 -1.665
O 1.748 -0.372 -1.935
O -0.110 0.651 -2.351
C 0.025 0.577 1.520
O 0.554 1.587 0.674
H -0.567 -1.893 -0.879
H -0.307 -1.544 1.548
H 1.183 -1.080 0.741
H -1.042 0.475 -1.752
H 0.602 0.601 2.442
H -1.017 0.786 1.762
H -0.163 1.897 0.118

Product (Å), at 1.8 kcal/mol:
C 0.060 -0.493 -0.080
C 0.044 -0.711 1.398
O -0.396 0.501 -0.612
N 0.704 -0.673 -3.402
O 1.046 -0.940 -4.497
O -0.044 0.498 -3.369
C -0.615 0.424 2.162
O 0.097 1.635 2.024
H 0.515 -1.280 -0.700
H -0.458 -1.665 1.586
H 1.081 -0.844 1.719
H -0.239 0.592 -2.415
H -0.624 0.190 3.224
H -1.651 0.537 1.834
H -0.027 1.930 1.119

Bond lengths, start to saddle to product (Å; atoms in order): C1-N4 1.54, 1.86, 3.39; O3-H12 0.96, 1.33, 1.81; O6-H12 2.10, 1.12, 0.98


NCC(O)CC(F)(F)F → C=C(O)CC(F)(F)F.N (loss of ammonia)

Reactant (Å):
C 0.314 0.396 -0.475
C -0.062 -0.079 0.923
O 1.648 0.869 -0.543
C 0.246 -0.753 -1.469
N -1.100 -1.316 -1.536
C -0.241 1.036 1.913
F -1.226 1.869 1.558
F -0.534 0.573 3.132
F 0.869 1.790 2.043
H -0.394 1.168 -0.791
H 0.706 -0.751 1.308
H -1.015 -0.605 0.883
H 1.763 1.575 0.094
H 0.516 -0.350 -2.443
H 1.015 -1.482 -1.197
H -1.305 -1.640 -2.469
H -1.197 -2.115 -0.927

Transition state (Å), 71.8 kcal/mol above it:
C 0.436 0.179 -0.309
C 0.428 -0.220 1.150
O 1.715 0.740 -0.653
C 0.123 -0.949 -1.255
N -1.225 -0.475 -1.827
C -0.060 0.887 2.045
F -1.358 1.163 1.852
F 0.070 0.565 3.344
F 0.613 2.031 1.863
H -1.051 0.472 -1.228
H 1.428 -0.497 1.505
H -0.246 -1.059 1.335
H 1.627 1.688 -0.583
H 0.833 -0.997 -2.075
H -0.036 -1.940 -0.829
H -1.269 -0.395 -2.840
H -2.020 -1.012 -1.489

Product (Å), at 10.5 kcal/mol:
C 0.958 -0.051 0.075
C 1.078 -0.379 1.534
O 1.859 0.845 -0.432
C 0.075 -0.638 -0.729
N -2.510 -0.557 -3.168
C 0.777 0.780 2.450
F -0.452 1.263 2.277
F 0.894 0.422 3.731
F 1.634 1.804 2.252
H -2.452 0.325 -2.679
H 2.091 -0.710 1.770
H 0.386 -1.177 1.788
H 2.230 1.371 0.279
H 0.028 -0.405 -1.781
H -0.605 -1.377 -0.337
H -2.614 -0.339 -4.151
H -3.373 -0.995 -2.876

Changing bonds at start, saddle and product (Å; atoms numbered as listed): C1-H10 1.09, 1.77, 4.40; C4-N5 1.46, 1.54, 3.56; N5-H10 2.69, 1.13, 1.01